Easiest reactions found, calculated (electronic energies, gas phase; relative to the pair in contact; products in contact; ±0.03 eV)

reaction, reaction energy, barrier (eV)
C=CC(=O)CS(C)(=O)=O.[Cl-] -> C=CC(=O)C=S(C)(=O)[O-].Cl | 1.01 | 1.43
C=CC(=O)CS(C)(=O)=O.[Cl-] -> C=CC(=O)CS(=O)[O-].CCl | 0.97 | 1.82